Easiest reactions found, calculated (gas phase, no zero-point energy; products apart; closed-shell steps only; ±0.6 kcal/mol)

reaction, reaction energy, barrier (kcal/mol)
CC1(CCON)CCC1>>C=CC1(C)CCC1.NO  15.9  68.5